Computed reactions, easiest found (gas phase, no zero-point energy; products apart; ±0.6 kcal/mol)

reaction, barrier, reaction energy (kcal/mol)
CCN(CO)C(=O)[SiH3] >> C=O.CC/N=C(/O)[SiH3]  30  30
CCN(CO)C(=O)[SiH3] >> C=NCC.O[SiH3].[C-]#[O+]  50  4
CCN(CO)C(=O)[SiH3] >> CCN(CO)C(O)=[SiH2]  51  31
CCN(CO)C(=O)[SiH3] >> CCNCO[SiH3].[C-]#[O+]  51  -6
CCN(CO)C(=O)[SiH3] >> C=O.CC/N=C(\O)[SiH3]  53  32
CCN(CO)C(=O)[SiH3] >> CCN(C=O)CO[SiH3]  60  -24
CCN(CO)C(=O)[SiH3] >> C=C.OC/N=C(\O)[SiH3]  70  35